Calculated barriers (gas phase, electronic energies; closed-shell steps only; from a machine-learned potential)

CC(C)CC(=O)C(=O)C[N+](=O)[O-]
→ C=[N+]([O-])OC(=O)C(=O)CC(C)C: barrier 53.4 ± 0.8 kcal/mol  ([1,3] shift of a group)
→ C=[N+]([O-])OC(=O)CC(C)C.[C-]#[O+]: barrier 56.9 ± 0.8 kcal/mol  (loss of carbon monoxide)
→ CC(C)/C=C1\O[N+]([O-])(O)CC1=O: barrier 57.7 ± 0.9 kcal/mol
→ CC(C)CC(=O)C(=O)/C=[N+](/[O-])O: barrier 57.8 ± 0.9 kcal/mol  ([1,3] hydrogen shift)
→ CC(C)CC1=C([O-])CO1.O=[N+]=O: barrier 85.1 ± 2.2 kcal/mol
O=C(CCO)C(=O)CB(O)O
→ O=C1CCOC1(O)CB(O)O: barrier 38.4 ± 0.8 kcal/mol
→ C=C(O)C(=O)CB(O)O.C=O: barrier 39.9 ± 0.8 kcal/mol  (loss of formaldehyde)
→ O=C(CB(O)O)/C(O)=C/CO: barrier 77.6 ± 0.8 kcal/mol  ([1,3] hydrogen shift)
→ CB(O)O.O=C1CCOC1=O: barrier 79.3 ± 0.8 kcal/mol
→ CCO.O=C1CB(O)OC1=O: barrier 82.2 ± 0.8 kcal/mol  (loss of ethanol)
→ C=O.CC(=O)C(=O)CB(O)O: barrier 94.0 ± 0.8 kcal/mol  (loss of formaldehyde)
O=C(CCl)C(=O)Cc1ccc(F)cc1
→ O=C1CC2=C[C@H]3O[C@]1(CCl)[C@@H]2C=C3F: barrier 60.5 ± 1.0 kcal/mol
→ O=C1CC2=C[C@H]3C(F)=C[C@@H]2O[C@@]13CCl: barrier 81.7 ± 1.0 kcal/mol
→ O=C(CCl)C1=C[C@H]2C=CC(F)=C[C@@H]2O1: barrier 84.9 ± 1.0 kcal/mol
→ O=C(/C=C1/C=CC(F)=CC1)C(=O)CCl: barrier 88.8 ± 1.0 kcal/mol  (hydrogen shift)
CC(S)CN(C)CCF
→ C=CN(C)CC(C)S.F: barrier 66.7 ± 0.7 kcal/mol  (loss of hydrogen fluoride)
→ C/C=C/N(C)CCF.S: barrier 75.0 ± 0.7 kcal/mol  (loss of hydrogen sulfide)
→ CC=S.CN(C)CCF: barrier 75.6 ± 0.6 kcal/mol
→ C=CF.CNCC(C)S: barrier 76.4 ± 0.6 kcal/mol
→ C.CN(CC=S)CCF: barrier 93.4 ± 2.1 kcal/mol  (loss of methane)
N#CCC(=O)C(=O)COC(F)(F)F
→ N#C/C=C1/OC1(O)COC(F)(F)F: barrier 49.4 ± 0.9 kcal/mol
→ N#C/C=C(\O)C(=O)COC(F)(F)F: barrier 69.8 ± 0.9 kcal/mol  ([1,3] hydrogen shift)
→ N=C1CC(=O)/C(=C\OC(F)(F)F)O1: barrier 73.1 ± 0.9 kcal/mol
→ O=C(COC(F)(F)F)C(=O)C1C=N1: barrier 78.7 ± 2.2 kcal/mol
CC(=O)C1=NOC(C)CN1
→ C[C@H]1CN=C2N(O1)[C@@]2(C)O: barrier 56.7 ± 0.7 kcal/mol
→ CC(=O)CNC(=N)C(C)=O: barrier 59.2 ± 2.1 kcal/mol
→ C=CCNC(N=O)C(C)=O: barrier 70.1 ± 0.7 kcal/mol
→ C=CC.CC(=O)C(=N)N=O: barrier 71.5 ± 0.8 kcal/mol  (retro-[4+2] cycloaddition)
CC/C(S)=C1\C\C1=C(/O)S
→ CCC(=S)C1=C(C(O)S)C1: barrier 37.5 ± 0.7 kcal/mol  ([1,5] hydrogen shift)
→ CC/C(S)=C1\CC1C(O)=S: barrier 38.2 ± 0.7 kcal/mol
→ CC/C(S)=C1\CC1=C=S.O: barrier 42.5 ± 0.7 kcal/mol  (loss of water)
→ CCC(=S)[C@]12C[C@H]1[C@]2(O)S: barrier 42.6 ± 0.7 kcal/mol
→ CC/C(S)=C1\CC1=C=O.S: barrier 50.4 ± 0.7 kcal/mol  (loss of hydrogen sulfide)
CO[P+](O)(O)O[B-](F)(F)F
→ C[OH+]P(=O)(O)O[B-](F)(F)F: barrier 68.6 ± 0.8 kcal/mol  ([1,3] shift of a group)
→ FB(F)F.OP1(O)(O)CO1: barrier 85.0 ± 0.7 kcal/mol
→ O.O[P+]1(O[B-](F)(F)F)CO1: barrier 90.8 ± 0.7 kcal/mol  (loss of water)